Calculated reactions, lowest barriers found (electronic energies, gas phase; products apart; ±0.4 kcal/mol)

**C=CCO/C=C/C(=C)C**
* C=CCC(C=O)C(=C)C, barrier 30.7 kcal/mol, ΔE -13.1 kcal/mol  ([3,3] sigmatropic shift)
* C=C(C)/C=C/O.C=C=C, barrier 84.8 kcal/mol, ΔE 25.4 kcal/mol
* C=C[C@H]1O[C@@H]1C=C(C)C, barrier 95.6 kcal/mol, ΔE 3.0 kcal/mol